Loss of ethane: 8 computed examples (gas phase, no zero-point energy; products apart; closed-shell steps only; ±0.03 eV)

(barrier, reaction energy; eV)
CCO/C(C)=N/C(C)(C)CC → C=C(N=C(C)C)OCC.CC: 3.41, 1.11
CCC1(O)NOC(C)(C)O1 → CC.CC1(C)ONC(=O)O1: 3.59, 0.05
CCC(O)COCN → CC.NCOCC=O: 3.94, 0.79
CC[Si@H](C)[C@H](C)Cl → C=[SiH]C(C)Cl.CC: 4.11, 2.32
CC[Si@H](C)[C@H](C)Cl → C/[SiH]=C(/C)Cl.CC: 4.12, 2.15
CCC1(O)NOC(C)(C)O1 → CC.CC1(C)ON=C(O)O1: 4.46, 0.54
CCO/C(C)=N/C(C)(C)CC → C=C(C)/N=C(\C)OCC.CC: 4.73, 0.73
CCC[C@](C)(CC)[C@@H](C)N → C=C(CCC)C(C)N.CC: 4.94, 0.88